Calculated reactions (gas phase, no zero-point energy; closed-shell steps only)

Start: CCC1=CCN=C1

| product | barrier (kJ/mol) | kind |
|---|---|---|
| CCC1=CN=CC1 | 127 ± 2 | [1,5] hydrogen shift |
| CCc1cc[nH]c1 | 147 ± 2 | [1,5] hydrogen shift |
| CCC1=CCN[C]1 | 330 ± 2 | [1,2] hydrogen shift |
| [C-]#[N+]C/C=C/CC | 360 ± 2 |  |


Start: O=N[C@]1(O)SC[C@@H]1O

| product | barrier (kJ/mol) | kind |
|---|---|---|
| [O-][N+]1=C(O)SCC1O | 106 ± 2 | [1,2] shift of a group |
| O=NC(=[OH+])C(O)C[S-] | 146 ± 9 | ring opening |
| OC1=NOSCC1O | 187 ± 9 | [1,3] shift of a group |
| O=NC(=O)C(O)CS | 218 ± 9 |  |


Start: C[C@]12CC[C@H](CPC1=O)C2

| product | barrier (kJ/mol) | kind |
|---|---|---|
| C[C@]12CC[C@H](CP=C1O)C2 | 212 ± 3 | [1,3] hydrogen shift |
| C[C@]12CC[C@H](CP1)C2.[C-]#[O+] | 274 ± 3 | loss of carbon monoxide |
| CC1=CCC(CPC=O)C1 | 309 ± 3 |  |
| C[C@H]1CC[C@H](CP=C=O)C1 | 319 ± 3 |  |
| CC1=CC(CPC=O)CC1 | 320 ± 3 |  |
| C=PC(=O)C1(C)CCCC1 | 377 ± 3 |  |


Start: CC#COC1=C(CC)C1C

| product | barrier (kJ/mol) | kind |
|---|---|---|
| C/C=C1/O[C]C(C)=C1CC | 151 ± 2 | [1,5] shift of a group |
| CC=C=O.CCC1=C=C1C | 239 ± 2 |  |
| C#CC.CCC1=C(C)C1=O | 280 ± 2 |  |


Start: BCC(CCC)CNO

| product | barrier (kJ/mol) | kind |
|---|---|---|
| BCC(C=N)CCC.O | 249 ± 3 | loss of water |
| BC.CC/C=C/CNO | 391 ± 3 |  |


Start: CC(F)C(F)(F)Br

| product | barrier (kJ/mol) | kind |
|---|---|---|
| CC(Br)C(F)(F)F | 241 ± 2 |  |
| Br.CC(F)=C(F)F | 269 ± 2 | loss of hydrogen bromide |
| C=CC(F)(F)Br.F | 276 ± 2 | loss of hydrogen fluoride |
| C/C(F)=C(\F)Br.F | 329 ± 2 | loss of hydrogen fluoride |
| C/C(F)=C(/F)Br.F | 333 ± 2 | loss of hydrogen fluoride |
| CC(F)(Br)C(F)F | 358 ± 3 |  |
| FCCC(F)(F)Br | 420 ± 2 |  |
| C=CF.FC(F)Br | 473 ± 2 |  |


Start: CC1(Cl)C=CC=C1Cl

| product | barrier (kJ/mol) | kind |
|---|---|---|
| CC1=C(Cl)C=CC1Cl | 138 ± 2 | [1,5] shift of a group |
| CC1=CC=CC1(Cl)Cl | 139 ± 2 | [1,5] shift of a group |
| CC1C=CC(Cl)=C1Cl | 200 ± 2 | [1,5] shift of a group |
| C=C1C=CC=C1Cl.Cl | 237 ± 2 | loss of hydrogen chloride |
| Cl[C@H]1C=C[C@@H]2C[C@]12Cl | 301 ± 2 |  |


Start: N#CCC1(/N=C\S)CO1

| product | barrier (kJ/mol) | kind |
|---|---|---|
| N#CC/C(CO)=N/C=S | 56 ± 3 |  |